Calculated reactions, lowest barriers found (gas phase, no zero-point energy; products apart; closed-shell steps only)

Reactant: C#C[C@H](O)/C=C/[C@H]1CO1
Product: OC1(/C=C/C2CO2)C=C1
Barrier: 260 ± 2 kJ/mol
Reaction energy: +48 ± 2 kJ/mol

Reactant: C=CC(O)C(C)(C)C
Product: C/C=C/O.C=C(C)C
Barrier: 254 ± 1 kJ/mol
Reaction energy: +85 ± 1 kJ/mol

Reactant: C=CC(O)C(C)(C)C
Product: C/C=C\O.C=C(C)C
Barrier: 255 ± 1 kJ/mol
Reaction energy: +84 ± 1 kJ/mol

Reactant: C=CC(O)C(C)(C)C
Product: CC(C)(C)/C=C/CO
Barrier: 283 ± 2 kJ/mol
Reaction energy: +4 ± 1 kJ/mol

Reactant: C=CC(O)C(C)(C)C
Product: C[C@H]1O[C@@H]1C(C)(C)C
Barrier: 286 ± 1 kJ/mol
Reaction energy: +27 ± 1 kJ/mol

Reactant: C=CC(O)C(C)(C)C
Product: CCC(=O)C(C)(C)C
Barrier: 292 ± 2 kJ/mol
Reaction energy: -69 ± 1 kJ/mol

Reactant: C=CC(O)C(C)(C)C
Product: C=CC(=O)C(C)(C)C.[H][H]
Barrier: 364 ± 2 kJ/mol
Reaction energy: +86 ± 1 kJ/mol

Reactant: C=CC(O)C(C)(C)C
Product: C=C.CC(C)(C)C=O
Barrier: 367 ± 1 kJ/mol
Reaction energy: +62 ± 1 kJ/mol

Reactant: C=CC(O)C(C)(C)C
Product: C=CC=O.CC(C)C
Barrier: 371 ± 1 kJ/mol
Reaction energy: +53 ± 1 kJ/mol

Reactant: C=CC(O)C(C)(C)C
Product: CC1(C)CCCC1O
Barrier: 446 ± 1 kJ/mol
Reaction energy: -65 ± 1 kJ/mol

Reactant: N#Cc1ccc(/C=C\C(O)c2ccco2)cc1
Product: N#Cc1ccc(/C=C\C=O)cc1.c1ccoc1
Barrier: 345 ± 5 kJ/mol
Reaction energy: +65 ± 5 kJ/mol